Computed reactions, easiest found (electronic energies, gas phase; ±0.03 eV)

{
 "reactant": "C=C[C@H]1[C@](C)(O)[C@@]1(N)C=S",
 "reactions_ev": [
  {
   "product": "C=C=CC(C)(O)/C(N)=C/S",
   "barrier": 2.16,
   "reaction_energy": 0.15
  }
 ]
}